Easiest computed reactions found for O=C(O)CCCBr, by partner (gas phase, electronic energies; relative to separate molecules; machine-learned potential)

barrier and reaction energy in kcal/mol
phosphaethene → CPOC(=O)CCCBr   14.0 ± 0.6   -32.4 ± 0.6
ozone → O=C(O)CC(CBr)OOO   25.3 ± 2.1   -44.7 ± 0.7
hydrogen chloride → OC(O)(Cl)CCCBr   27.9 ± 0.6   7.8 ± 0.6
cyclopentadiene → O=C(CCCBr)OC1C=CCC1   33.6 ± 0.8   -11.1 ± 0.8
pyrrole → O=C(CCCBr)OC1CC=CN1   33.9 ± 0.8   6.1 ± 0.8
hydroxylamine → ONC(O)(O)CCCBr   38.0 ± 0.6   -0.5 ± 0.6
furan → O=C(CCCBr)OC1CC=CO1   38.4 ± 0.8   -1.3 ± 0.8
ethanol → CCOC(O)(O)CCCBr   39.6 ± 0.7   0.7 ± 0.7